Calculated reactions, lowest barriers found (electronic energies, gas phase; reactants and products apart; closed-shell steps only)

reactant: C=C(CC)[C@@](C)(Cl)[C@@H](C)O
product: CC/C(C)=C(\C)Cl.CC=O
barrier: 46 ± 1 kcal/mol
reaction energy: +12 ± 1 kcal/mol

reactant: C=C(CC)[C@@](C)(Cl)[C@@H](C)O
product: C=CO.CC/C(C)=C(/C)Cl
barrier: 60 ± 1 kcal/mol
reaction energy: +21 ± 1 kcal/mol

reactant: C=C(CC)[C@@](C)(Cl)[C@@H](C)O
product: CC[C@@]1(C)O[C@H](C)[C@]1(C)Cl
barrier: 64 ± 1 kcal/mol
reaction energy: +2 ± 1 kcal/mol

reactant: C=C(CC)[C@@](C)(Cl)[C@@H](C)O
product: C=C(CC)C(C)Cl.CC=O
barrier: 90 ± 1 kcal/mol
reaction energy: +14 ± 1 kcal/mol

reactant: C=C(CC)[C@@](C)(Cl)[C@@H](C)O
product: C.C=C(CC)C(C)(Cl)C=O
barrier: 96 ± 1 kcal/mol
reaction energy: +13 ± 1 kcal/mol

---

reactant: C#CN(N)C=C.OC=C=C(O)Cl
product: C=CN(N)C(=C)/C(=C/O)C(=O)Cl
barrier: 8 ± 1 kcal/mol
reaction energy: -90 ± 1 kcal/mol

---

reactant: C/N=C\CC#CN(C)[SiH3]
product: CN=C=C1CC1N(C)[SiH3]
barrier: 37 ± 1 kcal/mol
reaction energy: +7 ± 1 kcal/mol

reactant: C/N=C\CC#CN(C)[SiH3]
product: C/N=C\C/C=[C-]/[N+](C)=[SiH2]
barrier: 45 ± 1 kcal/mol
reaction energy: +28 ± 2 kcal/mol

reactant: C/N=C\CC#CN(C)[SiH3]
product: C=NC1C/C1=C\N(C)[SiH3]
barrier: 47 ± 1 kcal/mol
reaction energy: -2 ± 1 kcal/mol

reactant: C/N=C\CC#CN(C)[SiH3]
product: C=[N+]([SiH3])/[C-]=C/C/C=N\C
barrier: 63 ± 1 kcal/mol
reaction energy: +30 ± 1 kcal/mol

reactant: C/N=C\CC#CN(C)[SiH3]
product: C/N=C\C=C\[C]N(C)[SiH3]
barrier: 63 ± 1 kcal/mol
reaction energy: +13 ± 1 kcal/mol

---

reactant: C#CSC1=NN(O)N1.C/C(F)=C/CF
product: C#CSC1=NN(O)N1C(C)(F)CCF
barrier: 54 ± 1 kcal/mol
reaction energy: -25 ± 1 kcal/mol

---

reactant: CC(=S)C#CC(N)CBr
product: C=C(S)C#CC(N)CBr
barrier: 61 ± 1 kcal/mol
reaction energy: +5 ± 1 kcal/mol

reactant: CC(=S)C#CC(N)CBr
product: CC(S)=C=C1[C@@H](N)[C@@H]1Br
barrier: 69 ± 2 kcal/mol
reaction energy: +22 ± 1 kcal/mol

reactant: CC(=S)C#CC(N)CBr
product: C#CC(C)=S.N=CCBr
barrier: 72 ± 1 kcal/mol
reaction energy: +24 ± 1 kcal/mol

reactant: CC(=S)C#CC(N)CBr
product: C=C1C=C(C(N)CBr)S1
barrier: 82 ± 1 kcal/mol
reaction energy: -9 ± 1 kcal/mol

reactant: CC(=S)C#CC(N)CBr
product: C[C@@]1(S)C#C[C@@H](CBr)N1
barrier: 87 ± 1 kcal/mol
reaction energy: +60 ± 1 kcal/mol

reactant: CC(=S)C#CC(N)CBr
product: CC(=S)/C=C1/NC1CBr
barrier: 90 ± 1 kcal/mol
reaction energy: +2 ± 1 kcal/mol

---

reactant: Cc1c[nH]cn1.N=C1OC1CO
product: CC1=NC=N[C@@H]1C(=N)[C@H](O)CO
barrier: 40 ± 1 kcal/mol
reaction energy: -25 ± 1 kcal/mol